Computed reactions, easiest found (gas phase, no zero-point energy; products apart; ±3 kJ/mol)

reaction, barrier, reaction energy (kJ/mol)
C/N=C1/SCC2([BH2-][SH+]2)C1S>>C/N=C1/SC[C@@H](BS)[C@H]1S,128,-101
C/N=C1/SCC2([BH2-][SH+]2)C1S>>C/N=C(/SC)C(S)C1=[S+][BH2-]1,264,92
C/N=C1/SCC2([BH2-][SH+]2)C1S>>BN(C)C(=S)C(S)C(=C)S,283,-28
C/N=C1/SCC2([BH2-][SH+]2)C1S>>C/N=C(\CS)SCC1=[S+][BH2-]1,284,109
CS(=O)CC#CC(F)(F)F>>C=C=C(OSC)C(F)(F)F,99,6
CS(=O)CC#CC(F)(F)F>>C=C=CC(F)(F)F.C=S=O,161,43
CS(=O)CC#CC(F)(F)F>>C[S+](O)[CH-]C#CC(F)(F)F,181,79
CS(=O)CC#CC(F)(F)F>>[CH2-][S+](O)CC#CC(F)(F)F,220,124
O=C(O)CCC#CCCO>>C=C=CCCC(=O)O.C=O,212,99
O=C(O)CCC#CCCO>>C=CC#CCCC(=O)O.O,276,53
O=C(O)CCC#CCCO>>O=C1CCC=C(CCO)O1,322,-73
O=C(O)CCC#CCCO>>OCCC#CCC=C(O)O,330,107
O=C(O)CCC#CCCO>>CCC#CCCO.O=C=O,340,-15
O=C(O)CCC#CCCO>>O.O=C=CCC#CCCO,346,172